Loss of propene: 12 computed examples (gas phase, no zero-point energy; products apart; closed-shell steps only)

(barrier, reaction energy; kcal/mol)
- C=CCC(C)(F)C(C)C → C=C(F)C(C)C.C=CC: 64.5 ± 0.7, +25.6 ± 0.6
- C=CC/C(=C/C)N=C → C=CC.C=NC#CC: 72.7 ± 0.6, +38.1 ± 0.6
- C=C(C)C(CCl)C(C)C → C=CC.CC(C)=CCCl: 61.2 ± 0.6, +23.0 ± 0.6
- CC(C)C(Cl)Cl → C=CC.ClCCl: 107.3 ± 0.4, +28.9 ± 0.4
- CCCC(=N)C(C)F → C=CC.CC(F)C=N: 80.0 ± 0.6, +28.0 ± 0.6
- CC(C)N=C=C(Cl)C#N → C=CC.N#CC(Cl)C#N: 39.5 ± 0.6, +8.8 ± 0.6
- C=NSPOCCC → C=CC.C=NSPO: 64.5 ± 0.6, +15.1 ± 0.6
- C=C(CCCC)OC → C=C(C)OC.C=CC: 61.4 ± 0.3, +22.6 ± 0.3
- CC(C)ONCO → C=CC.OCNO: 72.2 ± 0.5, +20.3 ± 0.5
- CC(C)C(C)(C)N → C=CC.C[C-](C)[NH3+]: 89.1 ± 0.5, +89.5 ± 0.5
- C=C=C(S)C(N)OCCC → C=C=C(S)C(N)O.C=CC: 77.9 ± 0.7, +17.8 ± 0.7
- CC(C)C/N=C\CN → C=CC.C=NCCN: 59.0 ± 0.6, +24.5 ± 0.6